Computed reactions and their energies (gas phase, electronic energies; reactants and products apart)

# C1=CCC=C1.N#C/C=C/C1CC1

| product | reaction energy (eV) | kind |
|---|---|---|
| N#C[C@@H]1[C@@H](C2CC2)[C@H]2C=C[C@@H]1C2 | -1.15 ± 0.04 | [4+2] cycloaddition |
| C1=C[C@H]2C[C@@H]1C(/C=C/C1CC1)=N2 | -0.14 ± 0.04 | [4+2] cycloaddition |
| C1=C[C@@H](C2CC2)[C@@H]2C=CC[C@@H]2N=1 | 0.87 ± 0.04 | [4+2] cycloaddition |
| N#C/C=C/C1(C2C=CCC2)CC1 | -0.83 ± 0.04 | addition |
| N=C(/C=C/C1CC1)C1C=C=CC1 | 2.50 ± 0.09 | addition |

# C1=CCC=C1.N#C/C=C\CN

| product | reaction energy (eV) | kind |
|---|---|---|
| NC/C=C\C1=N[C@@H]2C=C[C@H]1C2 | -0.12 ± 0.03 | [4+2] cycloaddition |
| N#CC(CCN)C1C=CC=C1 | -0.98 ± 0.03 | addition |
| NC[C@@H]1C=C=N[C@H]2CC=C[C@H]21 | 0.79 ± 0.03 | [4+2] cycloaddition |
| NC[C@@H]1C=C=N[C@@H]2CC=C[C@H]12 | 0.82 ± 0.03 | [4+2] cycloaddition |

# C#CC/C=C/C#N.C1=CCC=C1

| product | reaction energy (eV) | kind |
|---|---|---|
| C#CC[C@@H]1[C@@H](C#N)[C@H]2C=C[C@@H]1C2 | -1.22 ± 0.04 | [4+2] cycloaddition |
| C#CCC(CC#N)C1C=CC=C1 | -1.06 ± 0.04 | addition |
| C#CC/C=C/C(=N)C1C=CC=C1 | -0.30 ± 0.04 | addition |
| C#CC/C=C(/C#N)C1C=CCC1 | -0.83 ± 0.04 | addition |
| C#CCC=C=C=NC1CC=CC1 | 1.04 ± 0.04 | addition |

# C1=CCC=C1.N#C/C=C/CCO

| product | reaction energy (eV) | kind |
|---|---|---|
| OCC/C=C/C1=N[C@@H]2C=C[C@H]1C2 | -0.24 ± 0.04 | [4+2] cycloaddition |
| N#C[C@@H](/C=C/CO)[C@H]1C=CCC1 | -0.77 ± 0.04 | addition |
| OCC[C@@H]1C=C=N[C@@H]2CC=C[C@H]12 | 0.88 ± 0.04 | [4+2] cycloaddition |
| N#C/C(=C/CCO)C1C=CCC1 | -0.86 ± 0.04 | addition |
| OCC/C=C/C=N/C1C=CC=C1 | 0.07 ± 0.04 | addition |

# C1=CCC=C1.N#C/C=C\[SiH3]

| product | reaction energy (eV) | kind |
|---|---|---|
| N#C[C@@H]1[C@H]([SiH3])[C@H]2C=C[C@@H]1C2 | -1.19 ± 0.03 | [4+2] cycloaddition |
| N#C/C=C\[SiH2]C1C=CCC1 | -1.15 ± 0.03 | addition |
| [SiH3]C=C=C=NC1C=CCC1 | 0.93 ± 0.03 | addition |
| [SiH3]C=C=C=NC1CC=CC1 | 0.91 ± 0.03 | addition |

# C1=CCC=C1.N#C/C=C\Cl

| product | reaction energy (eV) | kind |
|---|---|---|
| N#C[C@@H]1[C@H](Cl)[C@@H]2C=C[C@H]1C2 | -1.26 ± 0.03 | [4+2] cycloaddition |
| Cl[C@@H]1C=C=N[C@@H]2CC=C[C@H]12 | 0.71 ± 0.03 | [4+2] cycloaddition |

# C=[N+]=[N-].N#C/C=C/c1ccc(N)cc1

| product | reaction energy (eV) | kind |
|---|---|---|
| N#C[C@@H]1CN=N[C@H]1c1ccc(N)cc1 | -1.33 ± 0.04 | [3+2] cycloaddition |
| Nc1ccc(/C=C/C2=NCN=N2)cc1 | -1.20 ± 0.04 | [3+2] cycloaddition |
| N#N.Nc1ccc(/C=C/C2=NC2)cc1 | -1.48 ± 0.04 |  |
| N#C/C=C/C1=C[C@@H]2N=NC[C@]2(N)C=C1 | -0.01 ± 0.04 | [3+2] cycloaddition |

# C=[N+]=[N-].CC(C)/C=C\C#N

| product | reaction energy (eV) | kind |
|---|---|---|
| CC(C)[C@@H]1CN=N[C@@H]1C#N | -1.33 ± 0.03 | [3+2] cycloaddition |

# C=[N+]=[N-].CN(C)/C=C\C#N

| product | reaction energy (eV) | kind |
|---|---|---|
| CN(C)[C@@H]1N=NC[C@@H]1C#N | -1.18 ± 0.03 | [3+2] cycloaddition |
| CN(C)[C@@H]1CN=N[C@@H]1C#N | -1.00 ± 0.03 | [3+2] cycloaddition |

# C=[N+]=[N-].N#C/C=C/O

| product | reaction energy (eV) | kind |
|---|---|---|
| N#C[C@@H]1CN=N[C@H]1O | -1.38 ± 0.02 | [3+2] cycloaddition |
| O/C=C/C1=NCN=N1 | -1.23 ± 0.02 | [3+2] cycloaddition |
| O/C=C/C1=NN=NC1 | -0.58 ± 0.02 | [3+2] cycloaddition |

# CNC.N#C/C=C\B(O)O

| product | reaction energy (eV) | kind |
|---|---|---|
| CN(C)C(C#N)CB(O)O | -0.70 ± 0.03 | addition |
| CNCC(C#N)CB(O)O | -1.01 ± 0.03 | addition |

# CNC.N#C/C=C/CC#N

| product | reaction energy (eV) | kind |
|---|---|---|
| CN(C)C(CC#N)CC#N | -0.90 ± 0.03 | addition |